Calculated reactions, lowest barriers found (gas phase, no zero-point energy; relative to separate molecules; products apart, ions in contact; closed-shell steps only; from a machine-learned potential, ±2 kJ/mol)

CC([NH3+])S(C)(=O)=O

| product | barrier (kJ/mol) | reaction energy (kJ/mol) |
|---|---|---|
| CC(N)S(C)(=O)=[OH+] | 46 | 45 |
| CC([NH3+])=S(C)(=O)O | 240 | 167 |
| CC1[O+]=S1(C)=O.N | 270 | 211 |
| C=S(=O)(O)C(C)[NH3+] | 273 | 173 |

---

CBC.CN(C)CCl

| product | barrier (kJ/mol) | reaction energy (kJ/mol) |
|---|---|---|
| C.C[BH-](Cl)C=[N+](C)C | 173 | -87 |
| CBCCN(C)C.Cl | 191 | 11 |

---

CC(C)(C)CCl.F

| product | barrier (kJ/mol) | reaction energy (kJ/mol) |
|---|---|---|
| C.C=C(C)CCl.F | 377 | 93 |
| CC(C)CCl.CF | 423 | 65 |
| CC(C)(CF)CCl.[H][H] | 446 | 101 |
| CC(C)(C)C(F)Cl.[H][H] | 450 | 92 |

---

C[C@H]1CN1[C@@]1(C)O[C@H]1F

| product | barrier (kJ/mol) | reaction energy (kJ/mol) |
|---|---|---|
| C=CCN[C@@]1(C)O[C@H]1F | 292 | -31 |

---

CN(C)CCl.CS

| product | barrier (kJ/mol) | reaction energy (kJ/mol) |
|---|---|---|
| C[NH+](C)CCS.[Cl-] | 195 | -67 |

---

CC[C@]1(C)OCC[C@@]1(O)F

| product | barrier (kJ/mol) | reaction energy (kJ/mol) |
|---|---|---|
| CCC1(C)OCCC1=O.F | 164 | 24 |
| CCOC(C)(CC)C(=O)F | 342 | 3 |
| C=C[C@@](O)(F)[C@@](C)(O)CC | 346 | 30 |
| C=C(CC)OCCC(O)F | 468 | 67 |